Computed reactions and their energies (electronic energies, gas phase; relative to separate molecules; products apart, ions in contact)

reactant: C=CC[C:1](C)=[S:2].CNN(C)C[SH:3]
product: C=CC[C:1](C)([SH:2])[S:3]CN(C)NC
bonds: broken S3–H4; formed C1–S3, S2–H4
reaction energy: -66 ± 4 kJ/mol

reactant: CC(=S)C[CH:2]=[CH2:1].CNN(C)C[SH:3]
product: CNN(C)C[S:3][CH:2](CC(C)=S)[CH3:1]
bonds: broken S3–H4; formed C1–H4, C2–S3
reaction energy: -90 ± 4 kJ/mol

reactant: CC(=S)C[CH:2]=[CH2:1].CNN(C)C[SH:3]
product: CNN(C)C[S:3][CH2:1][CH2:2]CC(C)=S
bonds: broken S3–H4; formed C1–S3, C2–H4
reaction energy: -83 ± 4 kJ/mol

---

reactant: COC(C)C(=[CH2:1])[NH:2][S:3][NH2:4]
product: COC(C)C([CH3:1])=[NH:2].[S:3]=[NH:4]
bonds: broken N2–S3, N4–H5; formed C1–H5
reaction energy: 131 ± 9 kJ/mol

reactant: C=C(C(C)OC)[NH:1][S:2]N
product: C=C(C(C)OC)[NH-:1].[NH2+]=[S:2]
bonds: broken N1–S2
reaction energy: 177 ± 9 kJ/mol

reactant: COC(C)C(=[CH2:1])[NH:2][S:3]N
product: COC(C)C([CH2:1][S:3]N)=[NH:2]
bonds: broken N2–S3; formed C1–S3
reaction energy: -29 ± 3 kJ/mol

reactant: C[CH:2](C(NSN)=[CH2:1])[O:3][CH3:4]
product: C/[CH:2]=C(\NSN)[CH3:1].[O:3]=[CH2:4]
bonds: broken C2–O3, C4–H5; formed C1–H5
reaction energy: 43 ± 3 kJ/mol

reactant: C=C(C(C)OC)[NH:1][S:2][NH2:3]
product: C=C(C(C)OC)[N:1]=[S:2].[NH3:3]
bonds: broken N1–H4, S2–N3; formed N3–H4
reaction energy: 127 ± 9 kJ/mol

reactant: COC(C)C(=[CH2:1])[NH:2]SN
product: COC(C)/C([CH3:1])=[N:2]\SN
bonds: broken N2–H3; formed C1–H3
reaction energy: -22 ± 3 kJ/mol

---

reactant: C1CS[CH:4]=[C:3]=N1.NC=[C:2]=C=[NH:1]
product: N/C=[C:2](/C#[N:1])[CH:4]1SCCN=[CH:3]1
bonds: broken N1–H5; formed C2–C4, H5–C3
reaction energy: -377 ± 3 kJ/mol

---

reactant: NC[C:1](C(F)CN[NH2:3])=[O:2]
product: NC[C@:1]1([OH:2])[C@H](F)CN[NH:3]1
bonds: broken N3–H4; formed C1–N3, O2–H4
reaction energy: -47 ± 3 kJ/mol

reactant: NCC(=O)[CH:1]([F:2])[CH2:3]NN
product: NCC(=O)/[CH:1]=[CH:3]\NN.[FH:2]
bonds: broken C1–F2, C3–H4; formed F2–H4
reaction energy: -14 ± 3 kJ/mol

reactant: NCC(=O)C(F)[CH2:1][NH:2][NH2:3]
product: NCC(=O)C(F)[CH:1]=[NH:2].[NH3:3]
bonds: broken C1–H4, N2–N3; formed N3–H4
reaction energy: -38 ± 3 kJ/mol

reactant: NNCC(F)C([CH2:1]N)=[O:2]
product: NNCC(F)/C(=[CH:1]\N)[OH:2]
bonds: broken C1–H3; formed O2–H3
reaction energy: 35 ± 3 kJ/mol